Easiest reactions found, calculated (electronic energies, gas phase; reactants and products apart; closed-shell steps only; from a machine-learned potential)

**CC#CCC(=O)C(=O)O**
* CC#CCC1(O)OC1=O, Ea = 36.9 ± 0.4 kcal/mol   reaction energy 28.1 ± 0.4 kcal/mol
* C=C=CC.O=C=O.[C-]#[O+], Ea = 54.0 ± 0.4 kcal/mol   reaction energy -3.6 ± 0.4 kcal/mol
* Cc1ccc(C(=O)O)o1, Ea = 59.3 ± 0.4 kcal/mol   reaction energy -35.1 ± 0.4 kcal/mol
* C=C=C(C)OC(O)=C=O, Ea = 72.7 ± 0.4 kcal/mol   reaction energy 55.7 ± 0.4 kcal/mol  ([3,3] sigmatropic shift)
* CC1=CCC(=O)C(=O)O1, Ea = 74.4 ± 0.5 kcal/mol   reaction energy -17.1 ± 0.4 kcal/mol

* * *

**C#CCCC(=O)C(=O)O**
* O=C1CC=C=CC1(O)O, Ea = 69.2 ± 0.4 kcal/mol   reaction energy 25.3 ± 0.4 kcal/mol
* O=C1CC=C=COC1O, Ea = 72.5 ± 0.5 kcal/mol   reaction energy 29.2 ± 0.4 kcal/mol
* C#CCCC=O.O=C=O, Ea = 78.2 ± 0.4 kcal/mol   reaction energy -7.4 ± 0.4 kcal/mol  (loss of carbon dioxide)

* * *

**C=C(Cl)C(=C)C#N**
* N#CC1=C(Cl)CC1, Ea = 42.9 ± 0.6 kcal/mol   reaction energy 6.1 ± 0.5 kcal/mol  (ring closure (ring of 4))
* C#CC(=C)C#N.Cl, Ea = 79.2 ± 0.5 kcal/mol   reaction energy 34.0 ± 0.5 kcal/mol  (loss of hydrogen chloride)
* C=C1[C]NC=C1Cl, Ea = 93.7 ± 0.5 kcal/mol   reaction energy 36.2 ± 0.5 kcal/mol
* C=C(Cl)C1=CC1=N, Ea = 113.2 ± 0.5 kcal/mol   reaction energy 46.6 ± 0.5 kcal/mol

* * *

**CCC(=O)C(=O)O**
* CCC1(O)OC1=O, Ea = 35.7 ± 0.3 kcal/mol   reaction energy 29.6 ± 0.3 kcal/mol
* CCC(=O)O.[C-]#[O+], Ea = 59.1 ± 0.3 kcal/mol   reaction energy 0.2 ± 0.3 kcal/mol  (loss of carbon monoxide)
* CC.O=C=O.[C-]#[O+], Ea = 69.4 ± 0.4 kcal/mol   reaction energy -4.2 ± 0.3 kcal/mol
* C/C=C(\O)C(=O)O, Ea = 78.4 ± 0.3 kcal/mol   reaction energy 2.9 ± 0.3 kcal/mol  ([1,3] hydrogen shift)
* CCC=O.O=C=O, Ea = 79.3 ± 0.3 kcal/mol   reaction energy -4.2 ± 0.3 kcal/mol  (loss of carbon dioxide)
* O=C1CCC1(O)O, Ea = 82.2 ± 2.0 kcal/mol   reaction energy 28.2 ± 0.3 kcal/mol
* C=C.O=CC(=O)O, Ea = 83.7 ± 0.3 kcal/mol   reaction energy 35.4 ± 0.3 kcal/mol  (loss of ethylene)
* C=C.O=C=C(O)O, Ea = 86.6 ± 0.3 kcal/mol   reaction energy 75.8 ± 0.3 kcal/mol  (loss of ethylene)
* CC=C=O.O=CO, Ea = 88.6 ± 0.3 kcal/mol   reaction energy 29.9 ± 0.3 kcal/mol  (loss of formic acid)

* * *

**C[C@@H]1C=C(F)O[C@H]1Cl**
* Cc1coc(F)c1.Cl, Ea = 44.9 ± 0.6 kcal/mol   reaction energy 3.9 ± 0.6 kcal/mol  (loss of hydrogen chloride)
* C[C@H]1[C@H](Cl)[C@H]1C(=O)F, Ea = 49.6 ± 2.1 kcal/mol   reaction energy -8.6 ± 0.6 kcal/mol  ([1,3] shift of a group)
* CC1CC(F)=[O+][C-]1Cl, Ea = 70.1 ± 0.6 kcal/mol   reaction energy 47.1 ± 2.1 kcal/mol  (hydrogen shift)

* * *

**P.S=C=S**
* PSC=S, Ea = 60.8 ± 0.3 kcal/mol   reaction energy -3.7 ± 0.3 kcal/mol  (addition)